Calculated reactions (electronic energies, gas phase; closed-shell steps only; ±3 kJ/mol)

reaction, barrier (kJ/mol)
C=C=C(SP)S/N=C/C -> C=C1/C(=[S+]\P)S[N-]C1C | 95
C=C=C(SP)S/N=C/C -> CC#CS/N=C/C.P=S | 120
C=C=C(SP)S/N=C/C -> C=CC(=S)SP.CC#N | 122
C=C(C)SC(C)CCN -> C[C@@H]1CCNC[C@H](C)S1 | 248
C=C(C)SC(C)CCN -> C[C@@H]1CCNC[C@@H](C)S1 | 250
C=C(C)SC(C)CCN -> C=C(C)SC(C)C.C=N | 446
C[C@@]12CCCP1OC[C@H]2C#N -> C=C1CCCP1OCC=C=N | 274
C[C@@]12CCCP1OC[C@H]2C#N -> C=C(C#N)C1(C)CCCP1O | 300
C[C@@]12CCCP1OC[C@H]2C#N -> C[C@@]1([C@H](C#N)C=O)CCCP1 | 384